Calculated barriers (electronic energies, gas phase; ±0.7 kcal/mol)

Reactions of C[C@]1(N)ON[C@@H]2N[C@@]1(F)O2
  CC(N)(ONC=N)C(=O)F   barrier 21.0 kcal/mol
  C=C(N)[C@@]1(F)N[C@@H](NO)O1   barrier 45.4 kcal/mol
  CC(N)(ONC=O)C(=N)F   barrier 51.3 kcal/mol
  CC(=N)[C@@]1(F)N[C@@H](NO)O1   barrier 53.1 kcal/mol